Easiest reactions found, calculated (gas phase, electronic energies; reactants and products apart; from a machine-learned potential, ±0.7 kcal/mol)

Reactions of CC[Si@@]1(F)CO[C@@H](C)[C@@]1(C)Cl

| product | reaction energy (kcal/mol) | barrier (kcal/mol) |
|---|---|---|
| C=C1[C@H](C)OC[Si@]1(F)CC.Cl | 20 | 52 |
| C=C[C@@](C)(Cl)[Si@@](F)(CC)CO | 12 | 67 |
| C/C=[Si](/F)CO[C@@H](C)[C@@H](C)Cl | 51 | 93 |

* * *

Reactions of CCO/N=C\Br.S=C1CSC1S

| product | reaction energy (kcal/mol) | barrier (kcal/mol) |
|---|---|---|
| CCONC(Br)SC1=C(S)SC1 | -12 | 27 |
| Br.CCO/N=C\SC1SCC1=S | -5 | 36 |

* * *

Reactions of C=C=C=C1CN1

| product | reaction energy (kcal/mol) | barrier (kcal/mol) |
|---|---|---|
| C=C=C=[C-][NH+]=C | 23 | 41 |
| C=C=C1C2CN12 | 9 | 61 |
| N=C1C#CCC1 | 7 | 62 |
| C#CC#CCN | -18 | 69 |
| C#CC#CNC | -12 | 79 |